[1,3] hydrogen shift: 6 computed examples (gas phase, no zero-point energy; closed-shell steps only; ±3 kJ/mol)

(barrier, reaction energy; kJ/mol)
CCC(=O)C(C)C(=N)O → CCC(=O)/C(C)=C(\N)O: 265, 2
C[C@H](N)NC(=O)[C@H](C)O → C/C(O)=C(\O)NC(C)N: 298, 101
CO/C([SiH3])=C1\CC/C(=N\O)P1 → CO/C([SiH3])=C1\CCC(NO)=P1: 231, 21
C/N=C/C(C)C(N)=O → C/N=C/C(C)C(=N)O: 198, 49
CCC1=NCC(C)P1Cl → C/C=C1/NCC(C)P1Cl: 303, 22
C/N=C/C(C)C(N)=O → C/N=C/C(C)=C(\N)O: 255, 58